[1,4] hydrogen shift, calculated (gas phase, no zero-point energy; closed-shell steps only)

barrier, reaction energy in kJ/mol
CC#CCN=[N+]=[N-] | CC#C/C=N\N=N | 262 ± 2 | +47 ± 3
CS(=O)CN=[N+]=[N-] | CS(=O)/C=N\N=N | 278 ± 2 | +72 ± 2
CC(=O)OCN=[N+]=[N-] | CC(=O)O/C=N\N=N | 283 ± 2 | +50 ± 2
CC(=O)CCN=[N+]=[N-] | CC(=O)C/C=N/N=N | 249 ± 2 | +47 ± 2
C/N=C(\[O-])CC#N | C=N[C-](O)CC#N | 205 ± 2 | +195 ± 2
[N-]=[N+]=NCCO | N#[N+]NCC[O-] | 262 ± 2 | +170 ± 2
CC(=O)CN=[N+]=[N-] | CC(=O)/C=N\N=N | 265 ± 2 | +70 ± 2
C=C(C)N(O)/C(F)=C/C | C=C(C)/[N+]([O-])=C(\F)CC | 128 ± 3 | -1 ± 3
[N-]=[N+]=NCBr | N=N/N=C/Br | 260 ± 1 | +59 ± 2
C=N/C=C1\CON=CC1CC | [CH2-]/[NH+]=C/C1=CON=CC1CC | 188 ± 3 | +97 ± 3